Calculated reaction energies (electronic energies, gas phase; relative to separate molecules; products apart, ions in contact; from a machine-learned potential, ±0.04 eV)

Reactions of CC(=C=N)NN.O=C(F)PCF
1. C/C(C=N)=[NH+]\N.[O-]/C(F)=P/CF; ΔE = -0.66 eV  (hydrogen transfer between molecules)
2. C[C@](C#N)(NN)[C@@](O)(F)PCF; ΔE = -1.43 eV  (addition)
3. CC(=C=NC(=O)PCF)NN.F; ΔE = +0.01 eV